Calculated relative energies of isomers, kJ/mol (gas phase, no zero-point energy; best shapes found)

| isomer | energy |
|---|---|
| OP1C=CN=CN1 | 0 |
| NC1=NC2CP2O1 | 61 ± 2 |
| C=CP(O)NC#N | 72 ± 2 |
| N=C1NC2CP2O1 | 102 ± 2 |
| CP(O)/C=N/C#N | 113 ± 2 |
| N#C/N=C/CPO | 128 ± 2 |
| N=C=NC1CP1O | 152 ± 2 |

| isomer | energy |
|---|---|
| N=C/C=C\O | 0 |
| NCC=C=O | 1 ± 2 |
| C=N/C=C\O | 13 ± 2 |
| O=CC1CN1 | 39 ± 2 |
| C=[NH+]/C=C\[O-] | 58 ± 2 |
| C=[NH+]/C=C/[O-] | 82 ± 2 |
| O/C=C1\CN1 | 133 ± 2 |
| C1=CONC1 | 138 ± 2 |
| O[C@H]1[C@H]2CN12 | 140 ± 2 |
| [CH]N/C=C\O | 199 ± 2 |

| isomer | energy |
|---|---|
| CN1CCOC1(C)CCl | 0 |
| CN1CCOCC1CCl | 12 ± 3 |
| C=C(CCl)N(C)CCO | 48 ± 3 |

| isomer | energy |
|---|---|
| CC[C@H](C)C[Si@H](O)Br | 0 |
| CC[C@H](C)[Si@@H](Br)OC | 57 ± 2 |
| CC[C@H](C)[Si@H](O)CBr | 130 ± 2 |
| CC[C@H](C)[Si@@H](Br)CO | 179 ± 2 |

| isomer | energy |
|---|---|
| C=C/N=C(/O)C(C)S | 0 |
| C=C(S)/C(O)=N/CC | 2 ± 2 |
| C[C@H]1N=C(O)[C@@]1(C)S | 10 ± 2 |
| C/C=N/C(O)=C(/C)S | 17 ± 2 |
| C=CN/C(O)=C(/C)S | 30 ± 2 |

| isomer | energy |
|---|---|
| CC(C=O)CC#N | 0 |
| [C-]#[N+]CC(C)C=O | 96 ± 2 |
| CN=C=C(C)C=O | 104 ± 2 |
| CC1(C=O)CC1=N | 151 ± 2 |
| C/C(=C/O)C1=NC1 | 164 ± 2 |
| CC(C=O)C1=NC1 | 176 ± 2 |
| [CH2-][N+]#CC(C)C=O | 222 ± 2 |
| C[C@H]1[C@H](O)[C@]12C=N2 | 304 ± 2 |

| isomer | energy |
|---|---|
| CCC(=O)ON | 0 |
| CCC1(O)NO1 | 87 ± 2 |
| C/C=C(\O)ON | 121 ± 2 |
| CCC(=O)[NH2+][O-] | 141 ± 2 |

| isomer | energy |
|---|---|
| CC(=N)C(C)(C)C | 0 |
| CC(C)(C)CC=N | 16 ± 2 |
| CC(C)(C)/C=C/N | 24 ± 2 |
| C/N=C/C(C)(C)C | 30 ± 2 |
| C=NCC(C)(C)C | 44 ± 2 |
| CC(C)(C)C1CN1 | 81 ± 2 |
| C=[NH+][CH-]C(C)(C)C | 181 ± 2 |
| CC(C)(C)[C-]1C[NH2+]1 | 310 ± 2 |

| isomer | energy |
|---|---|
| CC(=N)C#N | 0 |
| C=NCC#N | 42 ± 1 |
| N#CC1CN1 | 80 ± 1 |
| C=[NH+][CH-]C#N | 130 ± 2 |
| N=C1C2CN12 | 226 ± 2 |
| N=C=C1CN1 | 244 ± 2 |
| N#C[C-]1C[NH2+]1 | 257 ± 1 |
| C1=CCNN=1 | 365 ± 1 |

| isomer | energy |
|---|---|
| CC1=C(C(=O)N=N)C(=O)CN1 | 0 |
| CC1=NCC(O)=C1C(=O)N=N | 18 ± 3 |
| C/N=C(/C)C(=C=O)C(=O)N=N | 108 ± 3 |
| CC(=N)/C(C(=O)N=N)=C1\CO1 | 226 ± 3 |
| CC1=C(C(=O)N=N)C2(O)CN12 | 264 ± 3 |